Calculated reactions, lowest barriers found (gas phase, no zero-point energy; reactants and products apart; closed-shell steps only; machine-learned potential)

reaction, reaction energy, barrier (kJ/mol)
O=N[C@H]1SC=CC[C@@H]1CO>>OC[C@@H]1C=NO[C@H](C=S)C1  -14 ± 3  110 ± 3
O=N[C@H]1SC=CC[C@@H]1CO>>C=CC=S.O=N/C=C/CO  170 ± 3  207 ± 3
CCN1CC1(N)F>>CCN1CC1=N.F  84 ± 2  184 ± 2
CCN1CC1(N)F>>CCNCC(=N)F  -67 ± 2  207 ± 2
CCN1CC1(N)F>>CCN1C=C1N.F  224 ± 2  251 ± 2
CCN1CC1(N)F>>C/C=N/C(C)(N)F  -105 ± 2  258 ± 2
CCN1CC1(N)F>>C=C.NC1(F)CN1  92 ± 2  341 ± 2
CCN1CC1(N)F>>CCN(C)C(=N)F  -90 ± 2  365 ± 2
C[C@H](/C=N/O)[C@H](F)NN>>CC(/C=N\N)/C=N/O.F  40 ± 3  209 ± 3
C[C@H](/C=N/O)[C@H](F)NN>>C[C@H](C#N)[C@H](F)NN.O  -132 ± 3  258 ± 3
CC(C)([SiH3])P>>C=C(C)[SiH3].P  102 ± 1  285 ± 2
CC(C)([SiH3])P>>CC(C)=P.[SiH4]  110 ± 1  297 ± 1
CC(C)([SiH3])P>>CC1(C)[SiH2]P1.[H][H]  113 ± 1  304 ± 2
CC(C)([SiH3])P>>C.CC([SiH3])=P  74 ± 1  354 ± 8
CC(C)([SiH3])P>>CC(C)P[SiH3]  -25 ± 1  441 ± 9
CBN(O)[SiH2]CC(C)(C)F>>CB=N.CC(C)(F)C[SiH2]O  -154 ± 3  170 ± 3
CBN(O)[SiH2]CC(C)(C)F>>CBN(O)[SiH2]C=C(C)C.F  75 ± 3  250 ± 3
CBN(O)[SiH2]CC(C)(C)F>>C/[BH-]=N\[SiH]([OH2+])CC(C)(C)F  -99 ± 3  316 ± 3
C=C1C=CC1=C.C=CO/N=C/C>>C=C1C2=C[C@H]1C[C@H](O/N=C/C)C2  14 ± 4  148 ± 4
C=C1C=CC1=C.C=CO/N=C/C>>C=CON1[C@H](C)CC2=C[C@@H]1C2=C  90 ± 4  158 ± 4
C=C1C=CC1=C.C=CO/N=C/C>>C=CON1CC2=C[C@H](C2=C)[C@@H]1C  99 ± 4  160 ± 4
CC[C@H]1C[C@]1(O)C(=O)C=O>>CCC/C=C(/O)C(=O)C=O  -25 ± 2  216 ± 9
CC[C@H]1C[C@]1(O)C(=O)C=O>>CC[C@H]1C[C@@]12O[C@H](O)C2=O  53 ± 2  226 ± 2
CC[C@H]1C[C@]1(O)C(=O)C=O>>C=C(CC)/C(O)=C(\O)C=O  -35 ± 2  252 ± 2
CC[C@H]1C[C@]1(O)C(=O)C=O>>CC[C@H]1C[C@]1(O)[C]O.[C-]#[O+]  199 ± 2  261 ± 2
CC[C@H]1C[C@]1(O)C(=O)C=O>>CCC(C)C(=O)C(=O)C=O  -46 ± 2  317 ± 2
CC[C@H]1C[C@]1(O)C(=O)C=O>>CCC1CC1=O.O=CC=O  151 ± 2  457 ± 2
C/[O+]=C(\O)CB(O)O>>C[OH+]C(=O)CB(O)O  71 ± 2  235 ± 2
C/[O+]=C(\O)CB(O)O>>C[OH+]/C(O)=C/B(O)O  171 ± 2  328 ± 2
C/[O+]=C(\O)CB(O)O>>CO/C([OH2+])=C/B(O)O  187 ± 2  349 ± 2
C/C(=C\CN)C(C)Cl>>C=CC(=C)C(C)Cl.N  54 ± 2  212 ± 2
C/C(=C\CN)C(C)Cl>>C/C(=[C-]\C[NH3+])C(C)Cl  282 ± 2  284 ± 2
C/C(=C\CN)C(C)Cl>>C[C@H]([C@H]1CN1)[C@H](C)Cl  37 ± 2  332 ± 2
C/C(=C\CN)C(C)Cl>>C[C@H]([C@H](C)Cl)[C@@H]1CN1  34 ± 2  340 ± 2
C=C[C@H]1ON(S)[SiH2][C@@H]1C>>C=C[C@@H](O)[C@@H](C)[SiH2]N=S  -42 ± 9  174 ± 3
C=C[C@H]1ON(S)[SiH2][C@@H]1C>>C[C@H]1[SiH2]N2O[C@@H]1CCS2  -60 ± 3  267 ± 3
C=C1CN=NCN1S>>C=NN1CC(=NS)C1  50 ± 2  244 ± 9
C=C1CN=NCN1S>>CC1=[N+](S)[CH-]N=NC1  32 ± 2  291 ± 2
C=C1CN=NCN1S>>C=N/N=C\C(=C)NS  -1 ± 2  296 ± 3
C=C1CN=NCN1S>>C=C(C/N=N\C)N=S  113 ± 9  475 ± 2
C1SC2=NOC1O2>>O=CC[S+]=C=N[O-]  -108 ± 2  89 ± 2